Isomers, calculated energies in kcal/mol (gas phase, no zero-point energy; best shapes found; ±0.7 kcal/mol)

CCC(/N=C/SCCl)C(C)=N < CCC(/N=C/SCCl)=C(/C)N < C=C(N)/C(CC)=N\CSCCl < C/C=C(\[N-]CSCCl)C(C)=[NH2+]
0, 1, 5, 33

CN/C=C(/O)C(=O)O < C/N=C/C(O)C(=O)O < C/N=C/C1OC1(O)O
0, 3, 32

C[C@@H]1OCN(SCl)[C@H]1P < C/C=C\N(COP)SCl < C[C@@H](P)[C@H]1OCN1SCl
0, 8, 17

C=C/C(O)=C(\C)C#N < C=CC(=O)C(C)=C=N < C[C@@H]1C(=O)[C@]1(C)C#N
0, 16, 20

CC[C@@]1(CCl)C[C@@H](C)CO1 < CC[C@@H]1CO[C@]1(CC)CCl < C/C=C/C(CC)(CCl)OC < CC[C@@H]1CC[C@@]1(CCl)OC
0, 18, 23, 24

CCOC1C(=N)CNCC1=O < CCOC1C(=O)CNC=C1N < CCO/C=C(N)/C=N\CC=O < C=N/C=C(/N)C(C=O)OCC < CCOC1=C([O-])CNC=C1[NH3+]
0, 1, 16, 20, 45

N=C1CCCOCC1 < NC1(CCC=O)CC1 < C=COCCC(C)=N < C=COCCC(=C)N < C=COC/C=C(/[CH2-])[NH3+]
0, 11, 13, 16, 74

CC(/C=C\C=N)CC=C=O < CC(C=O)CC=C=CC=N < C[C@@H]1C[C@H]2[C@H]3O[C@@H]1[C@]32C=N < C[C@@H]1CC=C2O[C@@H]1[C@H]2C=N
0, 11, 13, 65

CCCCC(=N)COC(=O)O < CCCC/C(CO)=N/C(=O)O < CCCC[C@@H]1N=C(O)O[C@@H]1O
0, 3, 4

C=CCC1=CCCN1 < C[C@@H]1CC2=NCC[C@@H]21 < C[C@@H]1C=C2NCC[C@@H]21 < C=C=NCC/C=C\C < C=N[C@H]1C[C@@H](C)C1=C
0, 7, 19, 20, 21